Calculated barriers for different R in [R]C=CC=O with ammonia (addition) (gas phase, electronic energies; relative to separate molecules; lowest routes found; machine-learned potential, ±2 kJ/mol)

R = fluoro: N.O=C/C=C/F → NC(F)/C=C\O

R,barrier relative to R = H / kJ/mol,reaction energy / kJ/mol
fluoro,-14,-77
difluoromethyl,-6,-55
H,0,-39
formyl,+1,-40
methyl,+1,-35
cyclobutyl,+3,-33
carboxymethyl,+4,-38
2-oxopropyl,+6,-40
vinyl,+11,-21
(R = H: 80 kJ/mol)